Computed activation energies (gas phase, no zero-point energy; relative to separate molecules; closed-shell steps only)

Reactions of O=C(CO)C1COCNC1=O

| product | barrier (kcal/mol) |
|---|---|
| O=C(CO)C1COCN=C1O | 44.7 ± 0.8 |
| NCOCC1C(=O)COC1=O | 52.2 ± 0.8 |
| O=C=NCOC/C=C(\O)CO | 56.9 ± 0.8 |
| C=O.OC1=CCOCN1.[C-]#[O+] | 58.5 ± 0.8 |
| O=C(CO)C1=C(O)NCOC1 | 65.2 ± 0.8 |
| C=NC(=O)C(CO)C(=O)CO | 68.7 ± 0.8 |
| O=C1NCOCC1/C(O)=C\O | 72.5 ± 0.8 |
| N=COCC(C=O)C(=O)CO | 76.2 ± 0.8 |
| C=O.O=CC1COCNC1=O | 108.9 ± 0.8 |

Reactions of CC/N=C(\O)[SiH3]

| product | barrier (kcal/mol) |
|---|---|
| O[SiH3].[C-]#[N+]CC | 31.4 ± 0.4 |
| C/C=N\C(=O)[SiH3].[H][H] | 56.9 ± 0.4 |
| C.C=NC(=O)[SiH3] | 60.9 ± 0.4 |
| CCN=C=[SiH2].O | 66.6 ± 0.4 |

Reactions of CN[C@H](C)[C@@H](F)C=C=O

| product | barrier (kcal/mol) |
|---|---|
| CN[C@@H]1CC(=O)C[C@@H]1F | 67.0 ± 0.6 |
| CNC(C)C=C=C=O.F | 69.5 ± 0.6 |
| C=CC(F)C=C=O.CN | 71.0 ± 0.6 |
| C.C/N=C\C(F)C=C=O | 116.3 ± 0.6 |

Reactions of C/N=N/C1(Cl)CCS1

| product | barrier (kcal/mol) |
|---|---|
| CN=[N+]=C(Cl)CC[S-] | 40.2 ± 2.1 |
| C/N=N/C(=S)Cl.C=C | 60.7 ± 2.1 |

Reactions of O=C=NC1=CN1

| product | barrier (kcal/mol) |
|---|---|
| N=C[C]N=C=O | 17.6 ± 0.5 |
| O=C/N=C1C=N/1 | 49.9 ± 0.5 |

Reactions of COP(F)C(C)C

| product | barrier (kcal/mol) |
|---|---|
| C=CC.COPF | 66.0 ± 0.5 |
| COP=C(C)C.F | 66.6 ± 0.5 |
| C=O.CC(C)PF | 72.6 ± 0.5 |
| COP1CC1C.F | 76.2 ± 0.5 |

Reactions of CPC1(C)CC1.N=CCO[C-]1C2O[S+]12

| product | barrier (kcal/mol) |
|---|---|
| CPC1(C)CC[S+]1/C(=C\[O-])OCC=N | 35.6 ± 1.0 |

Reactions of C#CC1=CC1F.CC(NS)SN

| product | barrier (kcal/mol) |
|---|---|
| C#C[C@]1(SN[C@H](C)SN)C[C@@H]1F | 28.7 ± 0.9 |
| C[C@H](NS/C=C/C1=C[C@H]1F)SN | 39.8 ± 0.8 |